Calculated reactions, lowest barriers found (gas phase, electronic energies; reactants and products apart; closed-shell steps only)

Reactions of C=C1NC1(CF)CCCl
1. N=C1CC1(CF)CCCl; barrier 39.8 ± 2.1 kcal/mol; ΔE -3.6 ± 0.6 kcal/mol  ([1,3] shift of a group)
2. C=C=NC(CF)CCCl; barrier 57.6 ± 0.6 kcal/mol; ΔE -10.6 ± 0.6 kcal/mol
3. C=[C-]/[NH+]=C(/CF)CCCl; barrier 64.6 ± 2.1 kcal/mol; ΔE 27.7 ± 0.6 kcal/mol  (ring opening)
4. C=CC1(CF)NC1=C.Cl; barrier 64.7 ± 0.7 kcal/mol; ΔE 19.5 ± 0.6 kcal/mol  (loss of hydrogen chloride)
5. C=C/N=C(\CF)CCCl; barrier 70.7 ± 0.6 kcal/mol; ΔE -16.9 ± 0.6 kcal/mol

Reactions of COC([O-])=C(C)C
1. C[C-](C)C1(O)CO1; barrier 64.3 ± 0.3 kcal/mol; ΔE 58.4 ± 0.3 kcal/mol
2. [CH2-][OH+]C([O-])=C(C)C; barrier 83.2 ± 0.3 kcal/mol; ΔE 66.0 ± 0.3 kcal/mol  ([1,2] hydrogen shift)

Reactions of CSN(S)CNS
1. C[SH+]N([S-])CNS; barrier 47.8 ± 0.5 kcal/mol; ΔE 40.2 ± 0.5 kcal/mol  ([1,3] hydrogen shift)
2. C=S.SNCNS; barrier 60.1 ± 0.5 kcal/mol; ΔE 20.6 ± 0.5 kcal/mol
3. C=NS.CSNS; barrier 61.5 ± 0.5 kcal/mol; ΔE 20.1 ± 0.5 kcal/mol

Reactions of CC1N=C1CBr.C[C@@H]1[C@@H]2P[C@]12C
1. C[C@@H]1[C@@H]2P(N3[C@H](CBr)[C@@H]3C)[C@]12C; barrier 31.7 ± 0.8 kcal/mol; ΔE -38.4 ± 0.8 kcal/mol  (addition)

Reactions of C[Si@@H]1C[C@](N)(O)CCO1
1. C=C(N)CCO[SiH](C)O; barrier 34.6 ± 0.6 kcal/mol; ΔE -14.6 ± 0.6 kcal/mol
2. C[SiH]1CC(=N)CCO1.O; barrier 49.5 ± 0.6 kcal/mol; ΔE 11.4 ± 0.6 kcal/mol  (loss of water)
3. C[SiH]1C=C(N)CCO1.O; barrier 53.3 ± 0.6 kcal/mol; ΔE 11.8 ± 0.6 kcal/mol  (loss of water)
4. C[SiH](C)OCCC(N)=O; barrier 69.7 ± 0.6 kcal/mol; ΔE -8.7 ± 0.6 kcal/mol
5. C[Si@@H]1[CH-][C@]([NH3+])(O)CCO1; barrier 69.8 ± 0.6 kcal/mol; ΔE 61.2 ± 0.6 kcal/mol  ([1,3] hydrogen shift)
6. C[SiH]1C=C(O)CCO1.N; barrier 69.8 ± 0.6 kcal/mol; ΔE 14.6 ± 0.6 kcal/mol  (loss of ammonia)
7. CCO[SiH](C)CC(N)=O; barrier 73.7 ± 0.6 kcal/mol; ΔE -9.4 ± 0.6 kcal/mol
8. C=C[C@@](N)(O)C[Si@@H](C)O; barrier 78.7 ± 0.6 kcal/mol; ΔE 9.5 ± 0.6 kcal/mol

Reactions of CC=C=C=C(O)/N=C\CC
1. CC[C@@H]1N=C(O)C#C[C@H]1C; barrier 25.4 ± 0.7 kcal/mol; ΔE 7.6 ± 0.7 kcal/mol  (ring closure (ring of 6))